Computed reactant, transition state and product (gas phase, no zero-point energy; machine-learned potential, ±0.6 kcal/mol)

CC(=O)OO.O=P([O-])(O)O → CC(O)(OO)OP(=O)([O-])O (addition)

Reactant (Å):
C -0.20 -1.57 0.71
C 1.20 -2.06 0.79
O 1.88 -2.51 -0.10
O 1.69 -1.95 2.05
O 3.06 -2.39 2.08
H -0.69 -1.64 1.68
H -0.21 -0.51 0.41
H -0.73 -2.16 -0.03
H 3.16 -2.62 1.13
O -0.59 1.35 0.12
P -1.05 2.37 -0.84
O -0.71 3.82 -0.76
O -0.62 1.87 -2.33
O -2.68 2.26 -0.91
H -0.37 2.66 -2.81
H -2.99 3.15 -1.10

Transition state (Å), 46.1 kcal/mol above it:
C -1.37 0.70 0.70
C 0.10 0.50 0.98
O 0.89 1.53 1.08
O 0.19 -0.54 1.89
O 1.57 -0.87 2.13
H -1.77 1.31 1.50
H -1.46 1.20 -0.26
H -1.89 -0.26 0.67
H 1.84 -1.08 1.22
O 1.60 -0.77 -2.65
P 0.38 -0.41 -1.91
O -0.58 0.65 -2.30
O -0.47 -1.74 -1.56
O 0.92 -0.07 -0.35
H -1.40 -1.50 -1.62
H 1.34 0.97 0.02

Product (Å), at +0.2 kcal/mol:
C -1.43 0.01 0.92
C 0.07 0.19 0.84
O 0.44 1.51 0.68
O 0.54 -0.30 2.07
O 1.99 -0.34 2.03
H -1.80 0.55 1.78
H -1.87 0.43 0.02
H -1.68 -1.04 0.99
H 2.12 -0.78 1.17
O 1.71 -1.05 -2.35
P 0.59 -0.32 -1.76
O 0.35 1.15 -1.90
O -0.80 -1.05 -2.18
O 0.65 -0.64 -0.14
H -1.44 -0.36 -2.32
H 0.46 1.66 -0.29

Bond lengths, start to saddle to product (Å; atoms in order): O14–H16 0.96, 1.18, 2.30; C2–O14 6.05, 1.67, 1.41; O3–H16 7.54, 1.29, 0.99


O=C[C@H](CC(=O)O)[C@@H]1CO1 → OC1(O)CC(C2CO2)=CO1

Reactant (Å):
C -0.32 -0.41 -0.76
C 0.16 -0.04 0.62
C 1.62 -0.42 0.79
O 2.28 -0.95 -0.07
C -0.32 -1.90 -0.96
O -0.39 -2.72 -0.07
O -0.30 -2.24 -2.26
C 0.01 1.41 0.99
C -0.99 2.31 0.42
O 0.38 2.37 0.00
H 0.29 0.05 -1.53
H -1.35 -0.08 -0.92
H -0.38 -0.63 1.37
H 2.07 -0.16 1.77
H -0.33 -3.20 -2.29
H 0.37 1.66 1.99
H -1.33 3.16 0.99
H -1.68 1.95 -0.34

Transition state (Å), 45.8 kcal/mol above it:
C 0.01 -0.13 -1.05
C 0.37 0.20 0.38
C 1.60 -0.41 0.71
O 2.08 -1.33 0.01
C -0.12 -1.61 -1.04
O -0.54 -2.15 0.02
O 0.04 -2.32 -2.11
C -0.08 1.44 1.03
C -1.36 2.10 0.75
O -0.14 2.64 0.23
H 0.75 0.16 -1.79
H -0.96 0.27 -1.34
H -0.37 -1.32 0.68
H 2.09 -0.12 1.65
H -0.07 -3.25 -1.90
H 0.35 1.60 2.01
H -1.83 2.69 1.52
H -2.03 1.68 0.01

Product (Å), at +13.1 kcal/mol:
C -0.46 -0.29 -0.68
C 0.32 0.39 0.41
C 1.10 -0.52 0.99
O 0.98 -1.79 0.48
C 0.16 -1.70 -0.70
O -0.73 -2.77 -0.65
O 0.92 -1.83 -1.83
C 0.22 1.80 0.77
C -0.97 2.61 0.47
O 0.22 2.75 -0.31
H -0.34 0.18 -1.65
H -1.53 -0.36 -0.45
H -0.98 -2.89 0.26
H 1.79 -0.42 1.81
H 1.25 -2.73 -1.85
H 0.83 2.11 1.62
H -1.21 3.45 1.10
H -1.80 2.14 -0.05

Changing bonds at start, saddle and product (Å; atoms numbered as listed): C2–H13 1.10, 1.72, 3.53; O4–C5 2.91, 2.45, 1.44; O6–H13 2.53, 1.08, 0.96